Isomers, calculated energies in kJ/mol (gas phase, electronic energies; best shapes found; from a machine-learned potential)

| isomer | energy |
|---|---|
| CC/N=C(\SS)C(C)C | 0 |
| CCNC1(C(C)C)SS1 | 13 ± 3 |
| CCNC(SS)=C(C)C | 24 ± 3 |

| isomer | energy |
|---|---|
| C=NC1=C(N)CCC1(C)Br | 0 |
| C/N=C1\C(=N)CCC1(C)Br | 17 ± 3 |
| C=[NH+][C-]1C(=N)CCC1(C)Br | 73 ± 3 |
| C[C@@]1(Br)CC[C@]2(N)CN=C21 | 115 ± 3 |
| C=C(Br)CCC(N)=C=NC | 172 ± 3 |

| isomer | energy |
|---|---|
| C=C(F)/C(=C/C)CS | 0 |
| C[C@@H]1C[C@@H](F)[C@@]12CS2 | 8 ± 2 |
| C=C(F)/C(=C\C)CS | 10 ± 2 |
| C=C1[C@@H](C)C[C@@]1(F)S | 27 ± 2 |
| CC1CC(F)=C1CS | 30 ± 2 |
| CC1C(CF)=C1CS | 146 ± 2 |

| isomer | energy |
|---|---|
| CC(=O)/C(CCF)=N/CS | 0 |
| C/C(O)=C(CCF)\N=C\S | 17 ± 3 |
| C=C(O)/C(CCF)=N/CS | 25 ± 3 |
| C/C(O)=C(/CCF)N1CS1 | 111 ± 3 |
| O=C1CC1(CCF)NCS | 146 ± 3 |

| isomer | energy |
|---|---|
| C=C=C(O)C(C)(S)/N=C/N=C | 0 |
| C=C=C(O)C(C)(S)N1C=NC1 | 41 ± 3 |
| C=C=C(O)C(C)([S-])[NH+]1C=NC1 | 121 ± 3 |

| isomer | energy |
|---|---|
| CN=C=C(N)S | 0 |
| C/N=C(\S)[C]N | 48 ± 2 |
| C[N+]([S-])=C=CN | 97 ± 2 |
| CN(S)C#CN | 105 ± 2 |
| CN(S)[C]C=N | 127 ± 2 |

| isomer | energy |
|---|---|
| C=C(C)C1CC(=O)NC1=O | 0 |
| C=C(C)C1CC(=O)N=C1O | 67 ± 3 |
| C=C(C)C1CC(O)=NC1=O | 68 ± 3 |
| CC(C)=CCC(=O)N=C=O | 74 ± 3 |
| C=C(C)C1=C(O)NC(=O)C1 | 77 ± 3 |
| C=C(C)CCC(=O)N=C=O | 77 ± 3 |
| C=C(C)C(C)C(=O)N=C=O | 81 ± 3 |
| C=C(C)C1C=C(O)NC1=O | 100 ± 3 |
| C=C1C[C@@]2(O)NC(=O)C[C@@H]12 | 109 ± 3 |
| C=C(C)C(=C=O)CC(N)=O | 116 ± 3 |
| C[C@@H]1COC2=NC(=O)[C@@H]1C2 | 249 ± 3 |

| isomer | energy |
|---|---|
| C/C=C(\C)C/C(C)=N/O | 0 |
| CCC1(C)CC(C)=[N+]1[O-] | 29 ± 3 |
| CC[C@@]1(C)C[C@@]1(C)N=O | 90 ± 3 |

| isomer | energy |
|---|---|
| O=C1CC=C(O)C1=O | 0 |
| O=C1CCC(=O)C1=O | 29 ± 1 |
| O=C=CCC(=O)C=O | 83 ± 1 |
| C=CC(=O)C(=O)C=O | 98 ± 1 |
| O=C=CCC(O)=C=O | 161 ± 1 |

| isomer | energy |
|---|---|
| C[SiH2][C@@](C)(N)[C@H](C=N)C(N)=O | 0 |
| C[SiH2][C@@](C)(N)C1=CNO[C@@H]1N | 231 ± 3 |
| C[SiH2]C(C)(N)/C(C=[NH2+])=C/N[O-] | 237 ± 3 |